Calculated relative energies of isomers, kcal/mol (gas phase, no zero-point energy; best shapes found; from a machine-learned potential, ±0.6 kcal/mol)

isomer,energy
CCON(C)C,0.0
CC[N+](C)(C)[O-],10.1
C[CH-][N+](C)(C)O,50.4

---

isomer,energy
C/C(=C/O)SCN=C=O,0.0
CC1=C(OC=O)NCS1,2.6
C[C@@]12SCN=C1O[C@@H]2O,21.7

---

isomer,energy
NCC(S)COC(=O)O,0.0
N[C@H](O)[C@@H](S)COC=O,9.8
N[C@H](OC=O)[C@@H](S)CO,11.5
N[C@@H]1O[C@@H](O)OC[C@@H]1S,13.6
N=CC(S)COC(O)O,27.1

---

isomer,energy
CN(CO)CCC#N,0.0
CN(C)OCCC#N,34.5
CON(C)CCC#N,34.7
C[N+](C)([O-])CCC#N,44.4
CN(C)CCC#[N+][O-],54.2
C[N+](C)(O)[CH-]CC#N,78.1

---

isomer,energy
CCCC1(C=O)CS1,0.0
CC/C=C(/C=O)CS,1.5
C/C=C/C(=C/O)CS,9.6
CC/C=C1\CSC1O,11.4
CCC1SC/C1=C\O,12.4
CCC1SC/C1=C/O,12.8
O/C=C(/CS)C1CC1,19.4

---

isomer,energy
COC(/C=C/Cl)CC(N)=S,0.0
CO/C(=C/C(=N)S)CCCl,4.1
CO[C@@H]1[C@@H](CCl)[C@@H]1C(N)=S,5.5
CO[C@@H]1[C@H](CCl)[C@@H]1C(N)=S,8.7
COC(/C=C/Cl)/C=C(\N)S,16.8
COC(/C=C/Cl)/C=C(\[NH3+])[S-],33.2

---

isomer,energy
C/C=N/C=C\N,0.0
C/C=N\C=C\N,5.6
[C-]#[N+]C(C)CN,6.6
C=CC(N)C=N,8.2
C[C@@H]1N=C[C@@H]1N,15.1

---

isomer,energy
B/C(F)=C(\O)CC,0.0
BC(F)C(=O)CC,1.5
CCC12[OH+][BH-]1C2F,26.3
CC[BH2-]C(F)C#[O+],32.5

---

isomer,energy
COC(C)(C=C=O)N=N,0.0
COC(C)(C#CO)N=N,32.2
COC(C)(C#C[O-])[NH+]=N,42.6

---

isomer,energy
N#CC(N)(P)CF,0.0
N=C(P)/C(N)=C/F,11.9
[C-]#[N+]C(N)(P)CF,20.9
NC1(CF)N=C1P,30.1
NC1(P)N=C1CF,36.7
N/C(CF)=N\C#[PH2],39.7